Calculated barriers (gas phase, no zero-point energy; relative to separate molecules; closed-shell steps only; ±3 kJ/mol)

**C=C1C[C@H](C)[C@@]1(N)NOC**

| product | barrier (kJ/mol) | kind |
|---|---|---|
| C=C1CC(C)C(=N)N1.CO | 214 | loss of methanol |
| C=C1CC(C)/C1=N\OC.N | 240 | loss of ammonia |
| C=CCC(C)/C(N)=N/OC | 253 |  |
| CON1[C@@]2(C)C[C@H](C)[C@@]12N | 278 |  |

* * *

**CC[C@](C)(C[C@H](C)N)OC**

| product | barrier (kJ/mol) | kind |
|---|---|---|
| CC/C(C)=C\C(C)N.CO | 266 | loss of methanol |
| C=C(CC)CC(C)N.CO | 270 | loss of methanol |
| C=CCC(C)(CC)OC.N | 304 | loss of ammonia |
| C/C=C(/C)OC.CC(C)N | 447 |  |
| C/C=C(\C)OC.CC(C)N | 463 |  |

* * *

**BC(F)CN.S=C=C1C=CS1**

| product | barrier (kJ/mol) | kind |
|---|---|---|
| NC[C@H](F)B[C@]1(C=S)C=CS1 | 60 | addition |
| NCC1(F)[BH2-]C2C=C(C=S)[S+]21 | 129 |  |
| NCC(F)[BH-]1C2C=C(C=S)[S+]12 | 133 |  |

* * *

**N[C@H]1[C@H]2CCN1S2**

| product | barrier (kJ/mol) | kind |
|---|---|---|
| N=CC1CCNS1 | 190 |  |